Substitution at oxygen: 12 computed examples (gas phase, no zero-point energy; relative to separate molecules; closed-shell steps only; machine-learned potential)

barrier in kcal/mol
C=[O+][O-].COc1ccc(-c2ccco2)cc1>>C=O.COc1ccc(-c2ccc[o+]2[O-])cc1  27.5 ± 0.6
C=[N+](C)[O-].O=CS>>C=NC.O=C[SH]=O  53.4 ± 0.5
C=[O+][O-].CP(C)c1ccco1>>C=O.CP(C)c1ccc[o+]1[O-]  28.5 ± 0.8
C#[N+][O-].Sc1ccco1>>C#N.O=[SH]c1ccco1  53.5 ± 0.6
C#[N+][O-].c1coc(-c2cccs2)c1>>C#N.O=S1C=CC=C1c1ccco1  53.0 ± 0.9
C=[N+](C)[O-].CP(C)c1ccco1>>C=NC.CP(C)(=O)c1ccco1  36.0 ± 0.9
C#[N+][O-].c1coc(-c2ccco2)c1>>C#N.[O-][o+]1cccc1-c1ccco1  77.0 ± 0.9
CS(=O)C=O.P>>CSC=O.O=[PH3]  48.4 ± 0.5
C=[O+][O-].CC(=O)Cc1ccco1>>C/C(Cc1ccco1)=[O+]/[O-].C=O  19.4 ± 0.5
C=P.CS(=O)c1ccco1>>C=[PH+][O-].CSc1ccco1  44.4 ± 2.1
C#[N+][O-].CP(C)c1ccco1>>C#N.CP(C)(=O)c1ccco1  39.9 ± 0.8
C=[N+](C)[O-].O=CCF>>C=NC.[O-]/[O+]=C/CF  76.0 ± 0.6